Isomers, calculated energies in kJ/mol (gas phase, no zero-point energy; best shapes found; from a machine-learned potential)

isomer,energy
N#CCBr,0
[C-]#[N+]CBr,95 ± 1
N=C=CBr,109 ± 1
BrC1C=N1,166 ± 1

isomer,energy
[O-][n+]1cnco1,0
O=[N+]([O-])C1C=N1,142 ± 2
O=NOC1C=N1,146 ± 2
[O-]N(O)C1C#[N+]1,263 ± 2
O=NON1C=C1,370 ± 2

isomer,energy
N#CCCC(=O)O,0
[C-]#[N+]CCC(=O)O,96 ± 2
O=C1C[C@H]2N[C@H]2O1,123 ± 2
O=C(O)CC1C=N1,184 ± 2
OC1=C[C@H]2N[C@H]2O1,218 ± 2
C=C(O)OC1C=N1,323 ± 2

isomer,energy
C=C1CCCN[C@H]1[C@@H](C)O,0
C/C=C\NCCCC(C)=O,4 ± 3
C[C@H]1O[C@@]2(C)CCCN[C@@H]12,27 ± 3
C=N[C@H]1[C@@H](C)O[C@@]1(C)CC,80 ± 3

isomer,energy
C/N=C/C(F)(CP)OC,0
C=NC(CF)(CP)OC,35 ± 3
CN/C(F)=C(/CP)OC,40 ± 3
CO[C@]1(CP)[C@@H](F)N1C,84 ± 3

isomer,energy
CC#CC1=NC(C)(S)CC1,0
CC#C/C(CC)=N/C(C)=S,47 ± 3
CC1=CC2=NC(C)(CC2)S1,66 ± 3
C=C=C=C=NC(C)(S)CC,159 ± 3